Loss of hydrogen, calculated (gas phase, no zero-point energy; products apart, ions in contact; closed-shell steps only)

barrier, reaction energy in eV
CCC/C(S)=C/OC → CC/C=C([S-])/C=[O+]\C.[H][H]: 3.10 ± 0.02, 2.46 ± 0.02
O=C=NC1(CO)CC1 → O=C=NC1(C=O)CC1.[H][H]: 3.97 ± 0.02, 0.97 ± 0.02
[BH3-][N+]#C/C=C/C(C)=O → BN=C=C=CC(C)=O.[H][H]: 2.36 ± 0.03, 1.39 ± 0.03
C=C(P)CO → C=C1COP1.[H][H]: 3.63 ± 0.02, 1.20 ± 0.02
NC1=C(Cl)CCCN1 → NC1=NCCC=C1Cl.[H][H]: 3.09 ± 0.02, 1.21 ± 0.02
C/C=C(/C)S → C=CC(C)=S.[H][H]: 2.43 ± 0.02, 1.40 ± 0.02
C/C=C(/C)S → C=CC(=C)S.[H][H]: 3.93 ± 0.02, 1.61 ± 0.02
[OH+]=C1CCOCO1 → O=C1CCOC=[O+]1.[H][H]: 3.46 ± 0.01, 1.37 ± 0.01
COC(=O)[SiH2]N → COC(=O)[SiH]=N.[H][H]: 3.70 ± 0.02, 2.49 ± 0.02
CCCC/C=C(\O)CC → CCC/C=C\C(=O)CC.[H][H]: 2.69 ± 0.02, 1.06 ± 0.02